Isomers by computed energy, kcal/mol (gas phase, electronic energies; best shapes found; from a machine-learned potential, ±0.6 kcal/mol)

C=C(CBr)CC(=N)[O-]  0
CC([O-])(CBr)CC#N  2
C[C@@H]([O-])[C@H](C#N)CBr  10
[C-]#[N+]CC(C)([O-])CBr  26

C#C[C@@H](F)[C@@H]1COCOC1=S  0
C#CC(F)C(=C)C(=S)OCO  2
OCO[C-]1[S+]=C[C@@]23C[C@]12[C@H]3F  55

CS[C@@H]1N=C[C@](C)(S)[C@H]1P  0
CSC[C@@]1(P)S[C@]1(C)C=N  11
CS/C=C(\P)C(C)(S)C=N  13
CS[C@@H]1P[C@@H]1[C@@](C)(S)C=N  14
CSC[C@@]1(P)N=C[C@]1(C)S  23

C=C/C(=C/N)COC  0
C/C=C(/C=N)COC  1
COCC1=CCC1N  16

NCC(=O)C(=O)Cl  0
O=C1CNC1(O)Cl  16
O=C(Cl)C1(O)CN1  16

CC1=CCC(F)C(S)=N1  0
C[C@@H]1NC(=S)[C@]2(F)C[C@H]12  4
CC1=CCC(F)=C(S)N1  4
C[C@@H]1N=C(S)[C@@]2(F)C[C@@H]12  13
CC1=N[C@@H](S)[C@]2(F)C[C@H]12  15
CC1=CCC(F)=C([S-])[NH2+]1  29
CC1=CCC(F)=C([SH2+])[N-]1  69